Calculated reactions (gas phase, no zero-point energy; products apart; machine-learned potential, ±3 kJ/mol)

CC(C)[C@@]1(N)C[C@@H:1]([OH:2])[NH:3]1>>CC(C)C(N)(C[CH:1]=[O:2])[NH2:3]
broken C1–N3, O2–H4; formed N3–H4
barrier 172 kJ/mol, ΔE -40 kJ/mol

CC(C)[C@@:1]1([NH2:2])C[C@@H](O)[NH:3]1>>CC(C)[C:1](CC(O)[NH2:3])=[NH:2]
broken C1–N3, N2–H4; formed N3–H4
barrier 188 kJ/mol, ΔE -56 kJ/mol

CC(C)[C@@:1]1(N)[CH2:2][C@@H:3](O)[NH:4]1>>CC(C)[C:1](N)=[CH2:2].O[CH:3]=[NH:4]
broken C1–N4, C2–C3
barrier 217 kJ/mol, ΔE 21 kJ/mol

CC(C)[C@@:1]1([NH2:2])C[C@@H](O)[NH:3]1>>CC(C)[C:1]1=[N:3]C(O)C1.[NH3:2]
broken C1–N2, N3–H4; formed N2–H4
barrier 240 kJ/mol, ΔE 61 kJ/mol

CC(C)[C@@:1]1(N)[CH2:2][C@@H:3](O)[NH:4]1>>CC(C)[C:1](N)=[NH:4].O[CH:3]=[CH2:2]
broken C1–C2, C3–N4
barrier 277 kJ/mol, ΔE 30 kJ/mol